Isomers by computed energy, kJ/mol (electronic energies, gas phase; best shapes found; from a machine-learned potential)

| isomer | energy |
|---|---|
| CC(C)[C@@]12CCO[C@]1(C)S2 | 0 |
| CC(C)C1=CCOC1(C)S | 29 ± 3 |
| CC(=S)/C(=C\CO)C(C)C | 77 ± 3 |
| CC(C)[C@@]12CCO[C@]1(S)C2 | 83 ± 3 |

| isomer | energy |
|---|---|
| C=CB1COCCSC1 | 0 |
| C=C[B-]12C[S+]1C2COC | 22 ± 3 |
| C=CB(/C=C\OC)CS | 29 ± 3 |
| C=C[B-]12CSC1C[O+]2C | 56 ± 3 |
| C=CBCS/C=C\OC | 108 ± 3 |

| isomer | energy |
|---|---|
| COP(=O)(OC)OC[Si](C)(C)C | 0 |
| COP1(O)(OC)C[Si](C)(C)CO1 | 150 ± 4 |
| COP1(O)(OC)OC1[Si](C)(C)C | 186 ± 4 |
| COP1(O)(OC[Si](C)(C)C)CO1 | 206 ± 4 |

| isomer | energy |
|---|---|
| C[Si](C)(C)CC1OC(=O)CS1 | 0 |
| C[Si](C)(C)CC(=O)SCC=O | 25 ± 3 |
| C[Si](C)(C)CC(=O)S/C=C/O | 61 ± 3 |
| C[Si](C)(C)/C=C1\OC(O)CS1 | 64 ± 3 |
| C[Si](C)(C)C(=O)CSCC=O | 106 ± 3 |
| C[Si](C)(C)/C=C(\O)SCC=O | 114 ± 3 |
| C[Si](C)(C)CC(=O)[SH+]/C=C/[O-] | 228 ± 3 |

| isomer | energy |
|---|---|
| C=C(O)C(N)(F)C(=N)F | 0 |
| N[C@]1(F)C(=O)C[C@@]1(N)F | 0 |
| N=C(F)C(N)(F)/C=C/O | 11 ± 3 |
| N[C@]1(F)C(O)=C[C@@]1(N)F | 43 ± 3 |

| isomer | energy |
|---|---|
| COC1=C(C)CCON1 | 0 |
| C=C/C(C)=C(\NO)OC | 41 ± 3 |
| C[OH+]C1=C(C)CCO[N-]1 | 260 ± 3 |

| isomer | energy |
|---|---|
| CC1=CCC(=O)SCS1 | 0 |
| Cc1ccc(SCS)o1 | 23 ± 3 |
| CC#CCC(=O)SCS | 115 ± 3 |
| CC#C/C=C(/O)SCS | 178 ± 3 |
| CC1[C-]2CC(=O)SC[S+]21 | 241 ± 3 |

| isomer | energy |
|---|---|
| CC(C)CC(=O)SCS | 0 |
| CC(C)CC(=S)OCS | 51 ± 3 |
| CC(C)/C=C(\O)SCS | 84 ± 3 |

| isomer | energy |
|---|---|
| CC(C)[C@@H](O)[C@H](C)B=O | 0 |
| C[C@@H]1BOC[C@H](C)[C@H]1O | 45 ± 3 |
| CCCOBC(C)C=O | 82 ± 3 |
| C=C(C)[C@@H](O)[C@H](C)BO | 87 ± 3 |
| CCBOCC(C)C=O | 95 ± 3 |

| isomer | energy |
|---|---|
| C=C=CSC(=O)CC(C)=O | 0 |
| C#CCSC(=O)CC(C)=O | 5 ± 3 |
| CC1(O)C=C=CSC(=O)C1 | 6 ± 3 |
| C#CCS/C(O)=C/C(C)=O | 20 ± 3 |
| C#CCSC(=O)/C=C(\C)O | 27 ± 3 |
| C#CCSC(=O)CC(=C)O | 45 ± 3 |
| C=C=COC(=S)CC(C)=O | 66 ± 3 |
| CC(=O)CC1(O)C=C=CS1 | 161 ± 9 |